Computed reactant, transition state and product (gas phase, no zero-point energy; from a machine-learned potential, ±1.8 kJ/mol)

C=CC=O.[F-] → [O-]/C=C/CF (addition)

9
reactant, positions in Å
C -0.371 -0.576 -0.943
C 0.540 -0.667 0.037
C 0.623 0.418 1.026
O 1.426 0.402 1.952
H -0.456 -1.365 -1.682
H -1.020 0.323 -0.958
H 1.228 -1.498 0.157
H -0.101 1.235 0.852
F -1.608 1.857 -0.384

9
transition state, 30 kJ/mol above the reactant
C -0.239 -0.223 -0.861
C 0.631 -0.429 0.143
C 0.835 0.607 1.137
O 1.618 0.555 2.074
H -0.436 -0.962 -1.621
H -0.833 0.673 -0.952
H 1.186 -1.350 0.265
H 0.207 1.504 0.988
F -2.706 -0.248 -1.115

9
product, -8 kJ/mol relative to the reactant
C -0.557 -0.229 -0.867
C 0.444 -0.406 0.162
C 0.730 0.624 1.053
O 1.543 0.655 2.007
H -0.327 -0.716 -1.815
H -0.783 0.826 -1.030
H 0.954 -1.357 0.261
H 0.139 1.550 0.844
F -1.879 -0.815 -0.556

Bond lengths, start to saddle to product (Å; atoms in order): C1-F9 2.79, 2.48, 1.48


NCCCl.[CH2-]C#N → N#CCCCN.[Cl-] (substitution at carbon)

15
reactant, positions in Å
C 1.166 -0.071 0.654
N 0.528 -0.246 1.955
C 0.773 1.247 0.032
Cl 1.554 2.647 0.865
H 0.867 -0.832 -0.076
H 2.252 -0.106 0.771
H 0.903 -1.077 2.393
H -0.454 -0.450 1.762
H -0.299 1.395 0.101
H 1.076 1.301 -1.008
C -1.395 -0.631 -2.111
C -1.767 -0.786 -0.787
N -2.011 -0.879 0.367
H -1.123 -1.524 -2.657
H -1.889 0.150 -2.674

15
transition state, 48 kJ/mol above the reactant
C 1.007 -0.009 0.596
N 0.086 0.038 1.731
C 0.624 1.012 -0.444
Cl 2.054 2.616 -0.093
H 1.045 -0.995 0.121
H 2.008 0.231 0.953
H 0.505 -0.448 2.513
H -0.742 -0.494 1.489
H -0.216 1.647 -0.252
H 0.949 0.892 -1.457
C -1.156 -0.372 -1.394
C -1.580 -1.403 -0.541
N -1.853 -2.221 0.255
H -0.626 -0.724 -2.274
H -1.921 0.365 -1.618

15
product, -213 kJ/mol relative to the reactant
C 0.683 0.295 0.934
N -0.129 -0.480 1.888
C -0.170 0.949 -0.141
Cl 2.629 0.498 -2.159
H 1.467 -0.280 0.433
H 1.181 1.082 1.501
H 0.486 -0.914 2.564
H -0.595 -1.243 1.412
H -1.059 1.392 0.315
H 0.428 1.730 -0.608
C -0.551 0.008 -1.288
C -1.404 -1.112 -0.894
N -2.080 -1.997 -0.573
H 0.379 -0.358 -1.736
H -1.079 0.561 -2.066

Bond lengths, start to saddle to product (Å; atoms in order): C3-Cl4 1.81, 2.18, 3.48; C3-C11 3.58, 2.45, 1.53